Isomers, calculated energies in eV (electronic energies, gas phase; best shapes found)

| isomer | energy |
|---|---|
| S=C1NCC1Br | 0.00 |
| S=C1CNC1Br | 0.68 ± 0.02 |
| S=CC1(Br)CN1 | 0.89 ± 0.02 |
| Br[C@H]1S[C@@]12CN2 | 1.26 ± 0.02 |
| NCC1=C(Br)S1 | 1.80 ± 0.02 |
| [CH2-]/[NH+]=C1/SC1Br | 2.24 ± 0.02 |

---

| isomer | energy |
|---|---|
| C/N=C1/NC(=O)CO1 | 0.00 |
| CNc1nc(O)co1 | 0.54 ± 0.02 |
| C/N=c1/[nH]c(O)co1 | 1.23 ± 0.02 |
| CN=C=NC(O)C=O | 1.51 ± 0.03 |
| C/N=C(/N)OC=C=O | 2.02 ± 0.02 |

---

| isomer | energy |
|---|---|
| NC1[C]O/C(=C\O)C1 | 0.00 |
| C/C(=C/O)OC#CN | 0.02 ± 0.03 |
| C/C(=C/[O-])OC=C=[NH2+] | 1.00 ± 0.03 |
| C[C@]12O[C][C@@]1(N)[C@H]2O | 1.40 ± 0.03 |

---

| isomer | energy |
|---|---|
| C/C=C(\Cl)C/N=C(\C)N | 0.00 |
| C/C=C(/Cl)C/N=C(\C)N | 0.14 ± 0.03 |
| C[C@@H]1C(CCl)=N[C@@]1(C)N | 0.35 ± 0.03 |
| C[C@H]1[C@](C)(N)N2C[C@@]12Cl | 1.07 ± 0.03 |

---

| isomer | energy |
|---|---|
| C=C(NC)C(F)NC(=O)CC | 0.00 |
| CCC(=O)/N=C\C(C)(F)NC | 0.28 ± 0.03 |
| CC/C(O)=N/C(F)/C(C)=N/C | 0.35 ± 0.03 |

---

| isomer | energy |
|---|---|
| C=C1ON=CC1=O | 0.00 |
| O=C1COC12C=N2 | 0.85 ± 0.02 |
| C1=NOC2=C1OC2 | 2.17 ± 0.02 |
| C1=NOC2C=[O+][C-]12 | 3.77 ± 0.09 |

---

| isomer | energy |
|---|---|
| C=C1CC(O)(C=N)CO1 | 0.00 |
| C=C(C)OCC(=O)C=N | 0.46 ± 0.03 |
| C=C(CC(O)=C=N)OC | 1.42 ± 0.03 |

---

| isomer | energy |
|---|---|
| C/N=C1\OC(=[OH+])C([S-])=C1O | 0.00 |
| CN=C=C(O)C(=S)C(=O)O | 0.05 ± 0.03 |
| O=C(O)/C(S)=C(\O)C1=NC1 | 0.46 ± 0.03 |
| C/N=C1\C(=O)C(=S)C1(O)O | 1.16 ± 0.03 |

---

| isomer | energy |
|---|---|
| CCC1CON(C)C1 | 0.00 |
| CC/C=C\CN(C)O | 0.46 ± 0.02 |
| CCCC1CN(C)O1 | 0.70 ± 0.02 |

---

| isomer | energy |
|---|---|
| CC1=NC(C)(Cl)OCO1 | 0.00 |
| C=C1NC(C)(Cl)OCO1 | 0.63 ± 0.03 |
| C=C(Cl)OCOC(C)=N | 1.12 ± 0.03 |